Addition, calculated (gas phase, no zero-point energy; relative to separate molecules)

(barrier, reaction energy; kcal/mol)
- C=CC.COC(F)N=N → CCCN/N=C(\F)OC: 36.0 ± 0.7, -28.7 ± 0.6
- N=C(O)C(=O)O.O=C1C(F)=C1S → N=C(O)C(O)(O)C1(F)C(=O)C1=S: 34.2 ± 0.9, 14.8 ± 0.8
- C#CC#N.CCc1nc(=O)os1 → CCC1=NC(O)(C#CC#N)OS1: 51.7 ± 0.8, 4.7 ± 0.8
- C=CC.NC1=CC(Br)C1 → CC(C)[C@@H]1C(N)=C[C@H]1Br: 35.0 ± 0.6, -27.0 ± 0.6
- N[C@@H]1C[C@@H]1S.OC1=CN=CC1 → N[C@]1([C@@]2(O)C=NCC2)C[C@@H]1S: 46.6 ± 0.8, -26.3 ± 0.8
- C/C=C(\Cl)NN.C=NOCO → CC(CNOCO)/C(Cl)=N/N: 18.0 ± 0.8, -28.6 ± 0.8
- CPOC#CO.C[SiH](F)Br → CPO/C=C(\O)[Si](C)(F)Br: 25.6 ± 0.7, -69.3 ± 0.7
- CONC1=CC1.O=C1NNN1 → CO/N=C1/CC1C1(O)NNN1: 32.3 ± 0.8, -26.2 ± 0.8
- CSC1=C(Br)N1.N#CC([SiH3])Br → CS[C@@]1(C(=N)[C@@H]([SiH3])Br)N=C1Br: 5.9 ± 0.8, -48.2 ± 0.8
- C/N=C(\S)N=N.CC(F)N(N)O → CN/C(S)=N\NC(C)(F)N(N)O: 54.6 ± 0.9, -24.3 ± 0.8
- CSC1=C(Br)N1.N#CC([SiH3])Br → CSC1=N[C@@]1(Br)C(=N)[C@H]([SiH3])Br: 6.7 ± 0.8, -55.9 ± 0.8
- C/C(S)=C(/O)S.C=C[BH-]1[SH+]C1P → CC(S)(CC[BH-]1[SH+]C1P)C(O)=S: 15.3 ± 0.8, -35.5 ± 0.8
- CC#CNSC.CCCSCF → CCCS[C@@H](F)[C@H](C)[C]NSC: 54.8 ± 2.2, -6.7 ± 0.8
- BC(C)=C=C=C.CC1=CNOC1 → BC(C)=C=C(C)C1(C)C=NOC1: 14.1 ± 0.9, -50.0 ± 0.8
- CONC1=CC1.O=C1NNN1 → CONC1(OC2=NNN2)CC1: 16.5 ± 0.8, -27.4 ± 0.8